Computed reactions, easiest found (electronic energies, gas phase; products apart; machine-learned potential)

product, barrier, reaction energy (eV)

**CC/C=C(\C)N(C)O**
C=N/C(C)=C/CC.O	2.33 ± 0.02	-1.02 ± 0.02  (loss of water)
CCCC1(C)ON1C	2.79 ± 0.03	0.08 ± 0.02
C.C=CC(=C)N(C)O	3.42 ± 0.09	0.83 ± 0.02  (loss of methane)